Lowest calculated barriers found (gas phase, electronic energies; products apart; closed-shell steps only; machine-learned potential)

From O=C(O)C1(F)CC1

| product | barrier (kJ/mol) | reaction energy (kJ/mol) |
|---|---|---|
| CCC1(F)OC1=O | 255 ± 2 | +59 ± 2 |
| OC1=C(F)CCO1 | 265 ± 9 | +75 ± 2 |
| O=C=C(F)CCO | 324 ± 2 | +136 ± 2 |
| OC1(O)[C@H]2C[C@]21F | 340 ± 2 | +210 ± 2 |
| F.O=C(O)C1=CC1 | 351 ± 2 | +160 ± 2 |